Calculated barriers (gas phase, no zero-point energy; closed-shell steps only; from a machine-learned potential)

Reactions of CO/C=C/N(C)CP(C)C

| product | barrier (kcal/mol) |
|---|---|
| C=CN(C)CP(C)C.C=O | 110.5 ± 0.8 |

* * *

Reactions of CN(/C=C/CO)C[SiH3]

| product | barrier (kcal/mol) |
|---|---|
| C/[N+](=C/CCO)C[SiH2-] | 48.6 ± 0.6 |
| CN(C[SiH3])C1CCO1 | 64.0 ± 0.6 |
| C=CN(C)C[SiH3].C=O | 64.2 ± 0.6 |
| C/N=C\CCO.C=[SiH2] | 67.1 ± 0.6 |
| C[SiH2]N(C)/C=C/CO | 72.9 ± 0.6 |
| C=C=CN(C)C[SiH3].O | 81.2 ± 0.6 |
| CN(C)/C=C/CO[SiH3] | 83.0 ± 0.6 |

* * *

Reactions of [BH3-]OC(=[OH+])CSC

| product | barrier (kcal/mol) |
|---|---|
| C=S.[BH3-][OH+]C(=C)O | 69.2 ± 0.5 |
| O.[BH3-][O+]=C1CSC1 | 96.8 ± 0.5 |

* * *

Reactions of C=CCN(C)C=C

| product | barrier (kcal/mol) |
|---|---|
| C=CCC/C=N\C | 39.7 ± 0.5 |
| C=C[CH-]/[N+](C)=C\C | 45.4 ± 0.5 |
| C=CC.C=CN=C | 59.0 ± 0.5 |
| C=C=NC.C=CC | 64.5 ± 0.5 |
| C/C=N\C.C=C=C | 70.9 ± 0.6 |
| CC1C=CN(C)C1 | 95.8 ± 0.5 |

* * *

Reactions of CN(C)/C=C/S(C)(=O)=O

| product | barrier (kcal/mol) |
|---|---|
| C=S(=O)(O)/C=C/N(C)C | 63.0 ± 0.6 |
| CN1CC1C=S(C)(=O)O | 83.6 ± 0.6 |

* * *

Reactions of CN(/C=C/Cl)CCO

| product | barrier (kcal/mol) |
|---|---|
| C/[N+](=C/CCl)[CH-]CO | 48.0 ± 0.6 |
| C/N=C/CCl.C=CO | 57.9 ± 0.6 |
| C[NH+]1[CH-]C(Cl)OCC1 | 58.5 ± 0.6 |
| C=CN(C)/C=C/Cl.O | 73.2 ± 0.6 |
| C#CN(C)CCO.Cl | 79.0 ± 0.6 |
| C=O.CN(C)/C=C/Cl | 98.9 ± 0.6 |

* * *

Reactions of CC(O)(OF)C1CC1

| product | barrier (kcal/mol) |
|---|---|
| CC(O)(F)OC1CC1 | 36.6 ± 0.7 |
| CC(=O)C1CC1.OF | 43.0 ± 0.6 |
| C=C(O)C1CC1.OF | 60.2 ± 0.6 |

* * *

Reactions of C=C/N=C\Cl

| product | barrier (kcal/mol) |
|---|---|
| Cl.[C-]#[N+]C=C | 41.0 ± 0.3 |
| ClC1CC=N1 | 52.7 ± 0.4 |

* * *

Reactions of OC#CC1=C=C(Cl)OCOC1

| product | barrier (kcal/mol) |
|---|---|
| O=C=C=C1C=C(Cl)OCOC1 | 35.4 ± 0.8 |
| C=C(C#CO)/C=C(\Cl)OC=O | 48.7 ± 0.8 |
| O=C=CC1=C=C(Cl)OCOC1 | 61.2 ± 0.8 |

* * *

Reactions of CC(=O)/C=C/N(C)COC(F)(F)F

| product | barrier (kcal/mol) |
|---|---|
| CC(O)=C=CN(C)COC(F)(F)F | 65.2 ± 0.9 |
| C=C(O)/C=C/N(C)COC(F)(F)F | 65.9 ± 0.9 |
| CN(COC(F)(F)F)CC1CC1=O | 82.0 ± 2.2 |

* * *

Reactions of C#CC1OC=NN1C

| product | barrier (kcal/mol) |
|---|---|
| C#C/C=[N+](C)/N=C\[O-] | 15.2 ± 0.6 |
| C#C/C=[N+](C)\N=C/[O-] | 19.0 ± 0.6 |
| C#C[C-]1OCN=[N+]1C | 57.9 ± 0.6 |
| C=C=CO/C=N\N=C | 67.9 ± 2.1 |
| CN1C=C=CN1C=O | 69.8 ± 0.6 |

* * *

Reactions of COC(=O)[C@@H]1O[C@]1(C)P

| product | barrier (kcal/mol) |
|---|---|
| COC(=O)C(O)C(C)=P | 47.5 ± 0.6 |